Computed reactions, easiest found (gas phase, no zero-point energy; relative to separate molecules; from a machine-learned potential, ±2 kcal/mol)

# COC1NN1.ClC1=CC=C=C1

| product | barrier (kcal/mol) | reaction energy (kcal/mol) |
|---|---|---|
| ClC1=CC(COC2NN2)C=C1 | -1.6 | -93.6 |